Isomers by computed energy, eV (electronic energies, gas phase; best shapes found; machine-learned potential, ±0.02 eV)

isomer,energy
CC(=O)NC(C)CCON=O,0.00
CC(=O)NCCCCON=O,0.08
C=C(O)NCCCCON=O,1.20

isomer,energy
C[C+]1CCC(C#N)C1,0.00
C[C@@H]1[CH+]CC[C@@H]1C#N,0.54
CC1(C#N)C[CH+]CC1,0.63
C[C@@H]1C[CH+][C@@H](C#N)C1,1.19